Easiest reactions found, calculated (gas phase, no zero-point energy; reactants and products apart; closed-shell steps only; ±0.6 kcal/mol)

reaction, barrier, reaction energy (kcal/mol)
C=C/C(Cl)=C\N=C>>ClC1=CCCN=C1,26,-18
C=C/C(Cl)=C\N=C>>C=CC1(Cl)C=NC1,40,11
C=C/C(Cl)=C\N=C>>C=NC1CC=C1Cl,49,12
CC(C#N)ON.CS/C(C)=N/O>>C=C(SC)N(O)C(=N)C(C)ON,48,8
CC(C#N)ON.CS/C(C)=N/O>>CS/C(C)=N/OC(=N)C(C)ON,55,-9
CC(C#N)ON.CS/C(C)=N/O>>C[C@@H](ON)C1=N[C@](C)(NO)SC1,58,-13
BrCCCCBr>>Br.C=CCCBr,60,22
BrCCCCBr>>Br.C=C.C=CBr,86,51
BrCCCCBr>>Br.BrC1CCC1,87,24
C=NC(C)=C=C=O>>C=NC(=O)C#CC,46,-3
C=NC(C)=C=C=O>>C#N.CC#CC=O,47,9
C=NC(C)=C=C=O>>C/N=C1\CC1=C=O,65,17
C=NC(C)=C=C=O>>C=NC(=C)C=C=O,66,-10
C#CN1C[C@@H](C)O[C@@H]1F>>C#CN(CC=C)C(O)F,67,12
C#CN1C[C@@H](C)O[C@@H]1F>>C#CN(C=O)CC(C)F,76,-6
SC1CC=C=NO1>>C=CC#N.O=CS,3,-70
N/C([O-])=C1\C(=O)NC(=O)C1OO>>N=C([O-])[C@@H]1C(=O)NC(=O)[C@H]1OO,57,18
COC#CCC(O)Br>>Br.COC#CCC=O,32,14
COC#CCC(O)Br>>C=C=COC.O=CBr,43,8
COC#CCC(O)Br>>CO/C=C(\Br)CC=O,54,-25
COC#CCC(O)Br>>COC#CC(O)CBr,64,4
COC#CCC(O)Br>>CC#COC.O=CBr,91,13
C=N[C@@H]1[C@@H](C)C[Si@@]1(C)Cl>>C=CC[Si](C)(Cl)/C=N/C,53,1
C=N[C@@H]1[C@@H](C)C[Si@@]1(C)Cl>>C=[Si](Cl)CC(C)/C=N/C,59,30
C/C=N/OC(=O)Br>>CC#N.O=C(O)Br,32,-34
COC1CCNC1>>COC1[CH-]C[NH2+]C1,73,66
COC1CCNC1>>C1=CCNC1.CO,73,18
COC1CCNC1>>CO[C-]1CC[NH2+]C1,78,73
C[C@@H]1C=C1[C@](C)(N)O>>CC(=O)C1=CC1C.N,41,7
C[C@@H]1C=C1[C@](C)(N)O>>CC(=N)C1=CC1C.O,51,10
C[C@@H]1C=C1[C@](C)(N)O>>C=C(N)C1=CC1C.O,59,11
C[C@@H]1C=C1[C@](C)(N)O>>CC(N)=O.CC1C=C1,63,0
C[C@@H]1C=C1[C@](C)(N)O>>CC(=N)O.CC1C=C1,72,11
C[C@@H]1C=C1[C@](C)(N)O>>CC1=CC/1=C(/C)O.N,74,23
C[C@@H]1C=C1[C@](C)(N)O>>C.CC1C=C1C(N)=O,77,-4
C[C@@H]1C=C1[C@](C)(N)O>>C[C@@H]1C[C@@]12N[C@]2(C)O,80,-3